Calculated reactions, lowest barriers found (electronic energies, gas phase; reactants and products apart; closed-shell steps only; from a machine-learned potential)

Start: N[C@H]1[C@@H]2NO[SiH2][C@@H](S)N12

| product | reaction energy (eV) | barrier (eV) | kind |
|---|---|---|---|
| N=C/[N+](=C\N)C(S)[SiH2][O-] | -1.65 ± 0.03 | 1.17 ± 0.03 |  |
| N=C/[N+](=C/N)C(S)[SiH2][O-] | -1.34 ± 0.03 | 1.39 ± 0.03 |  |
| N/C=C/NO[SiH2]/N=C\S | -1.00 ± 0.03 | 1.52 ± 0.03 |  |
| N[C@H]1[C@@H]2N[Si@@H](O)[C@@H](S)N12 | -3.05 ± 0.03 | 1.63 ± 0.09 |  |

Start: B1OCOCS1.CC1CC=NN1

| product | reaction energy (eV) | barrier (eV) | kind |
|---|---|---|---|
| CC1CCN(B2OCOCS2)N1 | -1.71 ± 0.04 | 1.09 ± 0.04 | addition |

Start: SCOCO/C(Cl)=C\Cl

| product | reaction energy (eV) | barrier (eV) | kind |
|---|---|---|---|
| C=S.OCO/C(Cl)=C\Cl | 0.83 ± 0.03 | 1.98 ± 0.03 |  |
| O=C(Cl)C(Cl)COCS | -0.97 ± 0.03 | 2.15 ± 0.03 | [1,3] shift of a group |
| O=C=CCl.SCOCCl | 0.57 ± 0.03 | 2.49 ± 0.03 |  |
| C=O.SCO/C(Cl)=C\Cl | 0.74 ± 0.03 | 3.18 ± 0.03 | loss of formaldehyde |

Start: C#CC(F)/C(C)=C\O

| product | reaction energy (eV) | barrier (eV) | kind |
|---|---|---|---|
| C=C1[C@H](F)[C@@]1(C)C=O | -0.16 ± 0.02 | 1.86 ± 0.03 |  |
| C=C1[C@H](F)[C@]1(C)C=O | -0.17 ± 0.02 | 2.00 ± 0.02 |  |

Start: O=C1O[C@]1(F)[BH2-][NH2+][C@@H](Cl)SN=S

| product | reaction energy (eV) | barrier (eV) | kind |
|---|---|---|---|
| O=C(F)[BH2-][NH2+]C(Cl)SN=S.[C-]#[O+] | -1.31 ± 0.09 | 0.88 ± 0.09 | retro-[2+1] cycloaddition |
| O=C1OC1(F)[BH2-]/[NH+]=C/Cl.S=NS | 0.76 ± 0.09 | 2.73 ± 0.09 |  |

Start: C=C(OCC)C(C)(N)CN

| product | reaction energy (eV) | barrier (eV) | kind |
|---|---|---|---|
| CCO[C@]1(C)NC[C@]1(C)N | 0.22 ± 0.03 | 3.08 ± 0.03 |  |
| C=C(OCC)C(C)N.C=N | 1.07 ± 0.03 | 4.34 ± 0.03 |  |

Start: CC/C=C(/CC)CCC

| product | reaction energy (eV) | barrier (eV) | kind |
|---|---|---|---|
| C=C(/C=C/C)CC.CC | 0.77 ± 0.02 | 3.50 ± 0.09 | loss of ethane |
| C.C=C/C(=C\CC)CC | 0.77 ± 0.02 | 3.71 ± 0.09 | loss of methane |
| CCCC1(CC)CCC1 | 0.20 ± 0.02 | 4.37 ± 0.02 |  |

Start: CS[C@](C)(N)[C@@H]1N[C@@]1(C)Br

| product | reaction energy (eV) | barrier (eV) | kind |
|---|---|---|---|
| Br.CS[C@](C)(N)[C@@H]1N=C1C | 0.95 ± 0.03 | 1.53 ± 0.03 | loss of hydrogen bromide |
| CC(=N)[C@@H]1N[C@@]1(C)Br.CS | 0.70 ± 0.03 | 2.19 ± 0.03 | loss of methanethiol |
| C=C(N)[C@@H]1N[C@@]1(C)Br.CS | 0.72 ± 0.03 | 2.34 ± 0.03 | loss of methanethiol |
| CSC(C)(N)/C=C(\C)NBr | 0.46 ± 0.03 | 2.68 ± 0.09 |  |
| CS[C@](C)([NH3+])[C-]1N[C@@]1(C)Br | 2.28 ± 0.03 | 2.87 ± 0.03 | [1,3] hydrogen shift |